Computed activation energies (gas phase, no zero-point energy; closed-shell steps only)

# Cc1ccc(CC(C#N)C#N)cc1
* C=C1C=CC(C)=CC1N=C=CC#N, barrier 61.1 ± 0.9 kcal/mol
* C=C(C#N)C#N.Cc1ccccc1, barrier 74.9 ± 2.2 kcal/mol
* Cc1ccc(/C=C/C#N)cc1.[C-]#[NH+], barrier 92.3 ± 2.2 kcal/mol